Loss of hydrogen sulfide: 6 computed examples (gas phase, electronic energies; products apart; closed-shell steps only; ±3 kJ/mol)

(barrier, reaction energy; kJ/mol)
C=CCC(CS)C1(F)CC1 | C=CCC(=C)C1(F)CC1.S | 327 | +86
CC[Si](C)(S)Br | C=[Si](Br)CC.S | 334 | +301
C/C=C(\S)CCOC | CC=C=CCOC.S | 345 | +146
CCO[C@](O)(S)[C@H](S)OCS | CCOC(=O)C(S)OCS.S | 150 | -14
OC(C=S)OC#CNCS | C=NC#COC(O)C=S.S | 206 | +69
N=C=C1C=CCC1S | N#CC1=CCC=C1.S | 166 | -38